Loss of hydrogen chloride: 8 computed examples (gas phase, no zero-point energy; products apart; closed-shell steps only; machine-learned potential, ±0.6 kcal/mol)

reaction energy, barrier in kcal/mol
CC1(Cl)NC(=O)C1=S>>CC1=NC(=O)C1=S.Cl  22  41
COC1=C(Br)CCC1Cl>>COC1=CCC=C1Br.Cl  14  38
C=CCN(C)C(=S)C(C)Cl>>C=CCN(C)C(=S)C=C.Cl  17  57
C/C(Cl)=C(/C)CC(C)(C)N>>C=C=C(C)CC(C)(C)N.Cl  32  66
C=C1C[C@@]1(Cl)[C@@H](N)/N=N\C>>C=C1C=C1C(N)/N=N\C.Cl  35  68
CCOC(N)(Cl)C(C)C>>CCOC(=N)C(C)C.Cl  8  10
C=C/C=C(\F)C1(Cl)CC1>>C=C/C=C(\F)C1=CC1.Cl  38  64
CCC(S)(Cl)C=O>>C/C=C(\S)C=O.Cl  8  48